Calculated reaction energies (electronic energies, gas phase; relative to the pair in contact; products in contact; closed-shell steps only; ±0.8 kcal/mol)

Reactions of CS[Si](C)(C)COC(F)(F)F.[Cl-]
- CSOC[Si](C)(C)Cl.F[C-](F)F: energy change 65.5 kcal/mol